Calculated reactions, lowest barriers found (gas phase, no zero-point energy; products apart; closed-shell steps only; machine-learned potential)

CC1=NC(C)(N(C)N)C1
→ C=C(C)/N=C(\C)N(C)N: Ea = 28 ± 1 kcal/mol, ΔE = -9 ± 1 kcal/mol  (ring opening)
→ C=C(C)/N=C(/C)N(C)N: Ea = 32 ± 1 kcal/mol, ΔE = -3 ± 1 kcal/mol  (ring opening)
→ C=C(C)N(C)N.CC#N: Ea = 44 ± 1 kcal/mol, ΔE = 0 ± 1 kcal/mol  (retro-[2+2] cycloaddition)
→ CC1=NC(C)C1.CN=N: Ea = 48 ± 1 kcal/mol, ΔE = 18 ± 1 kcal/mol
→ C=NN.CC1=NC(C)C1: Ea = 58 ± 1 kcal/mol, ΔE = 16 ± 1 kcal/mol
→ CN1N[C@]2(C)C[C@@]1(C)N2: Ea = 59 ± 1 kcal/mol, ΔE = -1 ± 1 kcal/mol
→ C=C1CC(C)(N(C)N)N1: Ea = 78 ± 1 kcal/mol, ΔE = 6 ± 1 kcal/mol  ([1,3] hydrogen shift)

BCC(CS)=C(C)C
→ CBC(CS)=C(C)C: Ea = 55 ± 1 kcal/mol, ΔE = -12 ± 1 kcal/mol
→ BCC(=C)C(=C)C.S: Ea = 67 ± 1 kcal/mol, ΔE = 20 ± 1 kcal/mol  (loss of hydrogen sulfide)

ClCOC1C=C1
→ C=O.ClC1C=C1: Ea = 34 ± 1 kcal/mol, ΔE = 13 ± 1 kcal/mol  (loss of formaldehyde)
→ C1=CC1.O=CCl: Ea = 41 ± 1 kcal/mol, ΔE = 6 ± 1 kcal/mol
→ C=C[CH-]/[O+]=C\Cl: Ea = 67 ± 1 kcal/mol, ΔE = 10 ± 2 kcal/mol

C=C/C(=N/N)C(C)N(C)O
→ C=C/C(=N/N)C(C)[NH+](C)[O-]: Ea = 27 ± 1 kcal/mol, ΔE = 13 ± 1 kcal/mol
→ C=CN(C)O.CC=C=NN: Ea = 76 ± 1 kcal/mol, ΔE = 38 ± 1 kcal/mol

C/N=C/CC(C)=C=N
→ CC1=C([NH-])[N+](C)=CC1: Ea = 15 ± 1 kcal/mol, ΔE = 6 ± 1 kcal/mol  (ring closure (ring of 5))
→ C/N=C/CC1(C)C=N1: Ea = 66 ± 1 kcal/mol, ΔE = 16 ± 1 kcal/mol
→ C=N[C@H]1C[C@]1(C)C=N: Ea = 70 ± 1 kcal/mol, ΔE = 0 ± 1 kcal/mol

S=C1CCCS1
→ SC1=CCCS1: Ea = 62 ± 1 kcal/mol, ΔE = 10 ± 1 kcal/mol  ([1,3] hydrogen shift)
→ S=C=CCCS: Ea = 73 ± 1 kcal/mol, ΔE = 30 ± 1 kcal/mol
→ S=CCCC=S: Ea = 80 ± 1 kcal/mol, ΔE = 30 ± 1 kcal/mol